Calculated relative energies of isomers, kcal/mol (gas phase, no zero-point energy; best shapes found; machine-learned potential, ±0.5 kcal/mol)

| isomer | energy |
|---|---|
| CSC(=O)C(=O)Br | 0 |
| COC(=S)C(=O)Br | 15 |
| COC1(Br)SC1=O | 33 |
| COC(=C=O)SBr | 36 |
| CO[C@@]12O[C@]1(Br)S2 | 89 |

---

| isomer | energy |
|---|---|
| CC1CCC(=O)S1 | 0 |
| CCC1(C)SC1=O | 25 |
| CC1(C(O)=S)CC1 | 26 |
| CC1(S)CCC1=O | 28 |
| CC1(O)CCC1=S | 37 |
| C[C@@]12CC[C@]1(O)S2 | 40 |
| CC(=S)C1(O)CC1 | 42 |
| CC1(S)CC=C1O | 42 |
| CC1=CCC1(O)S | 43 |
| C=C1CCC1(O)S | 44 |